Easiest reactions found, calculated (gas phase, no zero-point energy; products apart, ions in contact; closed-shell steps only; machine-learned potential)

reaction, reaction energy, barrier (kcal/mol)
NCC1CCN=N1 >> C1=NNCC1.C=N  +23.9 ± 0.5  51.3 ± 0.5
NCC1CCN=N1 >> NC[C-]1CCN=[NH+]1  +22.8 ± 0.5  61.4 ± 0.5
NCC1CCN=N1 >> NCC1=NN=CC1.[H][H]  +26.9 ± 0.5  63.6 ± 0.5
NCC1CCN=N1 >> C1CN=NC1.C=N  +25.3 ± 0.5  105.2 ± 0.5
COCC1CCN=N1 >> C=CCOC.C=[N+]=[N-]  +39.8 ± 0.6  54.0 ± 0.6
COCC1CCN=N1 >> COCC1=NN=CC1.[H][H]  +27.1 ± 0.6  64.1 ± 0.6
COCC1CCN=N1 >> COCC1=[NH+][N-]CC1  +23.3 ± 0.6  68.1 ± 0.6
COCC1CCN=N1 >> COCC1CC=[NH+][N-]1  +22.8 ± 0.6  71.1 ± 0.6
COCC1CCN=N1 >> CO[C@@H]1[C@H]2CCNN21  +20.1 ± 0.6  74.2 ± 0.6
COCC1CCN=N1 >> C=CCC[N+]#N.C[O-]  +74.8 ± 2.1  78.7 ± 2.1
COCC1CCN=N1 >> C1=NN=CC1.COC  +19.5 ± 0.6  80.4 ± 0.6
COCC1CCN=N1 >> C=O.CN1CCC=N1  +12.6 ± 0.6  84.2 ± 0.6
COc1ccc(C2CCN=N2)cc1 >> COc1ccc(C2=NN=CC2)cc1.[H][H]  +21.3 ± 0.9  59.4 ± 0.9
C#CCC1CCN=N1 >> C=C=CN1CCC=N1  +4.0 ± 0.6  43.7 ± 0.6
C#CCC1CCN=N1 >> C1=CN=NC1.C=C=C  +21.8 ± 0.6  56.4 ± 0.6
C#CCC1CCN=N1 >> C1=CN2N=CCC2C1  -28.2 ± 0.6  92.5 ± 2.1
c1ccc(OC2CCN=N2)cc1 >> C1=NN=CC1.Oc1ccccc1  +8.5 ± 0.8  65.5 ± 0.8
c1cc(C2CCN=N2)ccn1 >> C1=NN=CC1.c1ccncc1  +17.7 ± 0.8  67.5 ± 0.8